Computed activation energies (gas phase, no zero-point energy; relative to separate molecules; ±0.7 kcal/mol)

reactant: C[N+](=[CH2:3])[O-:4].OC[C:2]1=[CH:1]CC1
product: CN1[CH2:3][C@@H:1]2CC[C@:2]2(CO)[O:4]1
bonds: formed C1–C3, C2–O4
barrier: 10.7 kcal/mol

reactant: C[N+](=[CH2:2])[O-:3].OCC1=C[CH2:1]C1
product: CN([CH2:2][CH:1]1C=C(CO)C1)[OH:3]
bonds: broken C1–H4; formed C1–C2, H4–O3
barrier: 45.6 kcal/mol

reactant: C1=[C:1]([CH2:2][OH:3])CC1.C=[N+]([CH3:4])[O-:5]
product: C1=[CH:1]CC1.C=[N+]([CH2-:4])[OH:5].[CH2:2]=[O:3]
bonds: broken C1–C2, O3–H6, C4–H7; formed C1–H7, H6–O5
barrier: 75.2 kcal/mol